Easiest reactions found, calculated (gas phase, no zero-point energy; reactants and products apart; closed-shell steps only; from a machine-learned potential)

C=NCC(C)CC
1. C/C=C/C.C=NC; Ea = 236 ± 2 kJ/mol, energy change 97 ± 2 kJ/mol
2. C/C=C\C.C=NC; Ea = 238 ± 2 kJ/mol, energy change 102 ± 2 kJ/mol
3. C=CCC.C=NC; Ea = 241 ± 2 kJ/mol, energy change 108 ± 2 kJ/mol
4. C/C=C(\C)CNC; Ea = 279 ± 2 kJ/mol, energy change 15 ± 2 kJ/mol
5. [CH2-][NH+]1CCC(C)C1; Ea = 286 ± 9 kJ/mol, energy change 219 ± 2 kJ/mol

* * *

CCCC(C)(CF)SCC
1. C=C(CF)CCC.CCS; Ea = 297 ± 3 kJ/mol, energy change 101 ± 3 kJ/mol

* * *

C=C=[N+](B=O)[BH-]1CSC1=O
1. C=C=NBC(=O)SCB=O; Ea = 68 ± 3 kJ/mol, energy change -69 ± 3 kJ/mol
2. C=C=[N+]1B(O)C2SC(=O)[BH-]21; Ea = 171 ± 3 kJ/mol, energy change -51 ± 3 kJ/mol

* * *

C/N=C(C)/C=N/C(C)S
1. CNC(C)=C=NC(C)S; Ea = 253 ± 3 kJ/mol, energy change 78 ± 3 kJ/mol
2. CN/C(C)=C/N=C(/C)S; Ea = 333 ± 3 kJ/mol, energy change -18 ± 3 kJ/mol
3. C=N/C(C)=C/NC(C)S; Ea = 363 ± 3 kJ/mol, energy change 25 ± 3 kJ/mol

* * *

CC(C)=N[SiH3].C[C@@H]1N[C@@]1(N)S
1. CC(C)N([SiH3])N[C@@]1(S)N[C@H]1C; Ea = 435 ± 3 kJ/mol, energy change 52 ± 3 kJ/mol

* * *

C[C@@H]1C=CNO[C@]1(C)Cl
1. C/C=C/C=N.CC(=O)Cl; Ea = 118 ± 3 kJ/mol, energy change -81 ± 3 kJ/mol
2. C=C1ONC=CC1C.Cl; Ea = 181 ± 3 kJ/mol, energy change 108 ± 3 kJ/mol